Calculated reactions (electronic energies, gas phase; relative to separate molecules; ±0.6 kcal/mol)

CC(=O)CCO.N

| product | barrier (kcal/mol) |
|---|---|
| CC(N)(O)CCO | 31.8 |
| CC(N)=O.CCO | 73.9 |

CC(=O)c1ccco1.N

| product | barrier (kcal/mol) |
|---|---|
| CC(N)(O)c1ccco1 | 35.2 |
| CC(=O)[C@@H]1OC=C[C@H]1N | 63.6 |
| CC(N)=O.c1ccoc1 | 66.1 |
| CC(=O)C1(N)C=CCO1 | 67.1 |
| CC(=O)C1(N)CC=CO1 | 73.7 |